Calculated reactions (gas phase, electronic energies; relative to separate molecules; closed-shell steps only)

SC1=CC2=C[CH:1](C1)[O:2]2 → SC1=CC(=[O:2])C=[CH:1]C1 (ring opening): broken C1–O2; Ea = 18.1 ± 0.6 kcal/mol

SC1=CC2=C[CH:1](O2)[CH2:2]1 → SC(/C=C1\C=[CH:1]O1)=[CH2:2] (ring opening): broken C1–C2; Ea = 33.1 ± 0.6 kcal/mol

C1=C([SH:1])CC2OC1=[CH:2]2 → C1=C2OC(CC1=[S:1])[CH2:2]2 ([1,5] hydrogen shift): broken S1–H3; formed C2–H3; Ea = 48.8 ± 0.6 kcal/mol

---

COC(=O)/C=N/[NH2:3].F[C:2](CS)=[O:1] → COC(=O)/C=N/[NH:3][C:2](F)(CS)[OH:1] (addition): broken N3–H4; formed O1–H4, C2–N3; Ea = 39.3 ± 0.9 kcal/mol

---

C[C@H]1C[C@]1([C:1](C)=[O:2])[NH:3]C=[S:4] → C[C@H]1C[C@@]12[C@@:1](C)([OH:2])[S:4]C=[N:3]2 (rearrangement): broken N3–H5; formed C1–S4, O2–H5; Ea = 39.1 ± 0.7 kcal/mol

CC(=[O:1])[C@:2]1(NC=S)[CH2:3][C@@H:4]1C → C/C([OH:1])=[C:2](NC=S)/[CH:3]=[CH:4]\C (rearrangement): broken C2–C4, C3–H5; formed O1–H5; Ea = 68.8 ± 0.7 kcal/mol

C[C@H]1C[C@@]1(NC=S)C([CH3:1])=[O:2] → C[C@H]1C[C@@]1(NC=S)C(=[CH2:1])[OH:2] ([1,3] hydrogen shift): broken C1–H3; formed O2–H3; Ea = 71.1 ± 0.7 kcal/mol

CC(=O)[C@:1]1([NH:2]C=[S:3])C[C@@H:4]1C → C(=[NH:2])[SH:3].CC(=O)[C:1]1=[C:4](C)C1 (fragmentation): broken C1–N2, C4–H5; formed S3–H5; Ea = 74.7 ± 0.7 kcal/mol

CC(=O)[C@:1]1([NH:2][CH:3]=S)C[C@@H:4]1C → CC(=O)[C:1](C[CH:4](C)[CH:3]=S)=[NH:2] (rearrangement): broken C1–C4, N2–C3; formed C3–C4; Ea = 80.5 ± 0.8 kcal/mol

---

C/[N:1]=[N:2]/C(=N)O.C[C@H]1[PH:3][C@H:4]1[OH:5] → CC([PH:3][N:1](C)[NH:2]C(=N)O)[CH:4]=[O:5] (two become one): broken P3–C4, O5–H6; formed N1–P3, N2–H6; Ea = 31.9 ± 0.8 kcal/mol

C/[N:1]=N/C(O)=[NH:2].C[C@H]1P[C@H:3]1O → C[C@H]1P[C@:3]1(O)[N:1](C)/N=C(/O)[NH2:2] (addition): broken C3–H4; formed N1–C3, N2–H4; Ea = 50.7 ± 0.8 kcal/mol

---

CC(N)C[CH:2]=[O:3].NC1([NH2:1])OC1O → C[C@@H](N)C[C@H:2]([NH:1][C@@]1(N)O[C@@H]1O)[OH:3] (addition): broken N1–H4; formed N1–C2, H4–O3; Ea = 34.6 ± 0.9 kcal/mol

CC(N)C[CH:2]=[O:3].NC1(N)OC1[OH:1] → C[C@@H](N)C[C@@H:2]([O:1][C@H]1OC1(N)N)[OH:3] (addition): broken O1–H4; formed O1–C2, H4–O3; Ea = 37.5 ± 0.8 kcal/mol

---

CN[C@@H]1CO[NH:1][C@@H:2]1[Cl:3] → CNC1CO[N:1]=[CH:2]1.[ClH:3] (loss of hydrogen chloride): broken N1–H4, C2–Cl3; formed Cl3–H4; Ea = 24.5 ± 0.6 kcal/mol

CN[C@@H:1]1[CH2:2][O:3][NH:4][C@@H:5]1Cl → CN/[CH:1]=[C:5](\Cl)[NH2:4].[CH2:2]=[O:3] (loss of formaldehyde): broken C1–C2, O3–N4, C5–H6; formed N4–H6; Ea = 69.0 ± 0.6 kcal/mol

CN[C@@H:1]1C[O:2][NH:3][C@@H:4]1[Cl:5] → CN/[C:1](C[OH:2])=[CH:4]/[NH:3][Cl:5] (rearrangement): broken C1–H6, O2–N3, C4–Cl5; formed O2–H6, N3–Cl5; Ea = 87.1 ± 0.6 kcal/mol

---

[NH2+]=CC=[C:1]=C[BH2-:2][C:3](=O)NO → N/C=C/[C:1](=C/[BH2:2])[C:3](=O)NO ([1,3] shift of a group): broken B2–C3; formed C1–C3; Ea = 31.3 ± 0.7 kcal/mol

[NH2+]=[CH:1]C=C=C[BH2-:2][C:3](=O)NO → N[CH:1](C=C=C[BH2:2])[C:3](=O)NO ([1,5] shift of a group): broken B2–C3; formed C1–C3; Ea = 53.1 ± 0.7 kcal/mol

---

CCCC(C)(C(=N)[NH:3]S)[CH:2]=[CH2:1] → CCCC1(C)C(=N)[N:3](S)[CH2:1][CH2:2]1 (rearrangement): broken N3–H4; formed C1–N3, C2–H4; Ea = 62.3 ± 2.1 kcal/mol

CCCC(C)(C(NS)=[NH:3])[CH:2]=[CH2:1] → CCC[C@]1(C)C(NS)=[N:3][C@@H:2]1[CH3:1] (rearrangement): broken N3–H4; formed C1–H4, C2–N3; Ea = 86.4 ± 0.8 kcal/mol

C=C[C:1](C)(CCC)[C:2](=N)[NH:3]S → C=C[CH:1](C)CCC.N=[C:2]=[N:3]S (fragmentation): broken C1–C2, N3–H4; formed C1–H4; Ea = 94.1 ± 0.8 kcal/mol

C=CC(C)(C(=N)NS)[CH2:1][CH2:2][CH3:3] → C=CC(C)(C(=N)NS)[CH3:1].[CH2:2]=[CH2:3] (loss of ethylene): broken C1–C2, C3–H4; formed C1–H4; Ea = 97.5 ± 2.2 kcal/mol